Loss of ethylene, calculated barrier and reaction energy (gas phase, no zero-point energy; products apart; closed-shell steps only)

(barrier, reaction energy; kcal/mol)
C=C1COCC1CC → C=C.CC1=CCOC1: 58.1 ± 0.3, 23.8 ± 0.3
C=CC(N)OCO → C=C.N=COCO: 93.9 ± 0.5, 9.9 ± 0.5
CCC(/C=C/O)N=O → C=C.O/C=C/C=N/O: 47.1 ± 0.6, 8.1 ± 0.6
C=C(CCC)C(=C=N)CC → C=C.C=C(C)C(=C=N)CC: 59.9 ± 0.7, 25.9 ± 0.7
C/C=C(\CSC)C(C)CC → C/C=C(/CC)CSC.C=C: 59.6 ± 0.7, 25.3 ± 0.7
C=C(C)C(C)(F)CC → C=C.CC(C)=C(C)F: 61.1 ± 0.6, 27.1 ± 0.6